Computed reactions, easiest found (gas phase, no zero-point energy; products apart; closed-shell steps only)

# CC(=N)CSN=N
- CC(=N)CS.N#N: barrier 109 ± 2 kJ/mol, reaction energy -233 ± 2 kJ/mol  (loss of nitrogen)
- CC1(N)CSN=N1: barrier 162 ± 2 kJ/mol, reaction energy -87 ± 2 kJ/mol
- C/C(N)=C\SN=N: barrier 248 ± 2 kJ/mol, reaction energy +3 ± 2 kJ/mol  ([1,3] hydrogen shift)
- CC(=N)CS1=NN1: barrier 257 ± 2 kJ/mol, reaction energy +215 ± 2 kJ/mol  (ring closure (ring of 3))
- C.N#CCSN=N: barrier 435 ± 2 kJ/mol, reaction energy +48 ± 2 kJ/mol  (loss of methane)

* * *

# C/C=N/SC(C)CC
- C/C=C/C.CCN=S: barrier 238 ± 2 kJ/mol, reaction energy +180 ± 9 kJ/mol
- C=CCC.CCN=S: barrier 253 ± 2 kJ/mol, reaction energy +190 ± 9 kJ/mol
- C/C=N/S.C=CCC: barrier 268 ± 2 kJ/mol, reaction energy +116 ± 2 kJ/mol
- C=CNSC(C)CC: barrier 278 ± 2 kJ/mol, reaction energy +31 ± 2 kJ/mol  ([1,3] hydrogen shift)
- CC[C@H]1C[C@H](C)NS1: barrier 382 ± 2 kJ/mol, reaction energy -39 ± 2 kJ/mol